Calculated reactions, lowest barriers found (electronic energies, gas phase; relative to separate molecules; products apart, ions in contact; closed-shell steps only)

Reactant: C=C(OC)O/C=C(/C)CC
Product: C/C=C(/C)[C@H]1C[C@H](OC)O1
Barrier: 66.8 ± 2.0 kcal/mol
Reaction energy: 0.1 ± 0.4 kcal/mol

Reactant: C=C(OC)O/C=C(/C)CC
Product: C/C=C(/C)C=O.C=COC
Barrier: 70.5 ± 0.4 kcal/mol
Reaction energy: 8.4 ± 0.4 kcal/mol

Reactant: C=C(OC)O/C=C(/C)CC
Product: C=C1OC[C@H]([C@@H](C)CC)O1
Barrier: 94.2 ± 0.4 kcal/mol
Reaction energy: -21.3 ± 0.4 kcal/mol


Reactant: C=COCC(O)C(C)(C)N
Product: C[C@H]1OC[C@@H](C(C)(C)N)O1
Barrier: 51.9 ± 0.7 kcal/mol
Reaction energy: -15.0 ± 0.7 kcal/mol

Reactant: C=COCC(O)C(C)(C)N
Product: CC(C)(N)C1COCCO1
Barrier: 79.9 ± 0.7 kcal/mol
Reaction energy: -6.7 ± 0.7 kcal/mol

Reactant: C=COCC(O)C(C)(C)N
Product: CC(C)(N)[C@H](O)[C@@H]1CCO1
Barrier: 82.1 ± 2.1 kcal/mol
Reaction energy: 2.7 ± 0.7 kcal/mol

Reactant: C=COCC(O)C(C)(C)N
Product: C[C@]1(N)CCCOC[C@@H]1O
Barrier: 116.9 ± 0.7 kcal/mol
Reaction energy: -10.9 ± 0.7 kcal/mol


Reactant: C=CC(CCO)[Se]C
Product: C[Se]C/C=C\CCO
Barrier: 41.8 ± 0.6 kcal/mol
Reaction energy: -2.7 ± 0.6 kcal/mol

Reactant: C=CC(CCO)[Se]C
Product: C[Se][C@H]1CCO[C@@H]1C
Barrier: 55.0 ± 0.6 kcal/mol
Reaction energy: -13.5 ± 0.6 kcal/mol

Reactant: C=CC(CCO)[Se]C
Product: C=CC(C=C)[Se]C.O
Barrier: 70.5 ± 0.6 kcal/mol
Reaction energy: 10.3 ± 0.6 kcal/mol

Reactant: C=CC(CCO)[Se]C
Product: C=CC(C)[Se]C.C=O
Barrier: 92.5 ± 0.6 kcal/mol
Reaction energy: 16.3 ± 0.6 kcal/mol


Reactant: CC(O)CSN.FC1=CSCC1
Product: C[C@H](CSN)O[C@@]1(F)CCSC1
Barrier: 53.2 ± 0.8 kcal/mol
Reaction energy: -23.9 ± 0.8 kcal/mol


Reactant: C/C=N\[OH2+]
Product: CC#[NH+].O
Barrier: 8.8 ± 0.3 kcal/mol
Reaction energy: -52.2 ± 0.3 kcal/mol

Reactant: C/C=N\[OH2+]
Product: C#[N+]C.O
Barrier: 22.6 ± 0.3 kcal/mol
Reaction energy: -39.0 ± 0.3 kcal/mol

Reactant: C/C=N\[OH2+]
Product: C/C=[NH+]\O
Barrier: 34.2 ± 0.3 kcal/mol
Reaction energy: -24.8 ± 0.3 kcal/mol

Reactant: C/C=N\[OH2+]
Product: CCN=[OH+]
Barrier: 51.7 ± 0.3 kcal/mol
Reaction energy: 20.4 ± 0.3 kcal/mol


Reactant: CC(=S)N=S.CC(F)OCl
Product: C/C(S)=N/SC(C)(F)OCl
Barrier: 28.0 ± 2.1 kcal/mol
Reaction energy: -38.4 ± 2.1 kcal/mol

Reactant: CC(=S)N=S.CC(F)OCl
Product: C/C(S)=N/SCC(F)OCl
Barrier: 28.0 ± 2.1 kcal/mol
Reaction energy: -39.0 ± 2.1 kcal/mol


Reactant: [OH2+]/N=C(/Cc1cccs1)c1cccs1
Product: C=C1C=CC=[S+]1.N#Cc1cccs1.O
Barrier: 0.8 ± 1.0 kcal/mol
Reaction energy: -34.5 ± 1.0 kcal/mol

Reactant: [OH2+]/N=C(/Cc1cccs1)c1cccs1
Product: O/N=C(/Cc1cccs1)c1ccc[sH+]1
Barrier: 10.3 ± 1.0 kcal/mol
Reaction energy: 4.8 ± 1.0 kcal/mol


Reactant: CC(C)=[O+]c1ccccc1
Product: CC1(C)[O+]=C2C=CC=CC21
Barrier: 33.3 ± 0.5 kcal/mol
Reaction energy: 23.4 ± 0.4 kcal/mol

Reactant: CC(C)=[O+]c1ccccc1
Product: CC/C=[O+]/c1ccccc1
Barrier: 61.3 ± 2.0 kcal/mol
Reaction energy: 11.7 ± 0.4 kcal/mol